Computed reactant, transition state and product (gas phase, electronic energies; from a machine-learned potential, ±0.6 kcal/mol)

O=C=C1CCN=CS1 → O=C1SC12C=NCC2

13
reactant, positions in Å
O 1.4 -3.2 -0.8
C 0.8 -2.2 -0.5
C 0.1 -1.2 -0.3
C 0.1 0.1 -1.1
C -0.5 1.2 -0.3
N 0.1 1.4 1.0
C 0.0 0.4 1.8
S -0.7 -1.1 1.3
H 1.1 0.3 -1.4
H -0.5 -0.0 -2.0
H -0.4 2.2 -0.9
H -1.6 1.1 -0.2
H 0.3 0.5 2.8

13
transition state, 36.4 kcal/mol above the reactant
O 1.9 -2.7 -0.0
C 1.0 -1.9 -0.1
C 0.1 -0.9 -0.0
C -0.1 0.1 -1.1
C -0.5 1.4 -0.4
N 0.2 1.3 0.9
C 0.3 0.1 1.3
S -1.3 -1.3 1.1
H 0.8 0.3 -1.7
H -0.9 -0.2 -1.8
H -0.3 2.3 -0.9
H -1.6 1.3 -0.2
H 0.8 -0.2 2.2

13
product, -6.6 kcal/mol relative to the reactant
O 1.5 -2.8 -0.1
C 0.6 -2.1 0.2
C 0.1 -0.7 0.2
C -0.2 0.1 -1.0
C -0.3 1.5 -0.4
N 0.3 1.5 0.9
C 0.5 0.3 1.2
S -1.1 -2.1 0.8
H 0.6 0.0 -1.7
H -1.1 -0.3 -1.5
H 0.2 2.3 -1.1
H -1.4 1.8 -0.3
H 0.9 0.0 2.2

Changing bonds at start, saddle and product (Å; atoms numbered as listed): C7–S8 1.78, 2.11, 2.89; C2–S8 2.62, 2.65, 1.76; C3–C7 2.61, 1.74, 1.49


CCC#CSN(C)CP → C/N=C/P.CCC=C=S

21
reactant, positions in Å
C -2.2 -0.8 2.5
C -2.1 0.6 2.0
C -0.9 0.9 1.3
C 0.2 1.1 0.8
S 1.7 1.4 0.1
N 1.6 0.7 -1.4
C 0.7 1.4 -2.3
C 1.4 -0.7 -1.4
P 2.8 -1.6 -0.5
H -3.1 -1.0 3.0
H -2.0 -1.6 1.8
H -1.4 -1.0 3.3
H -2.9 0.7 1.2
H -2.3 1.3 2.7
H -0.4 1.2 -2.0
H 0.8 0.9 -3.3
H 0.9 2.4 -2.3
H 1.3 -1.1 -2.4
H 0.4 -1.0 -0.9
H 3.7 -1.6 -1.6
H 2.3 -2.9 -0.9

21
transition state, 32.5 kcal/mol above the reactant
C -1.5 -1.5 2.0
C -1.7 -0.1 1.5
C -0.5 0.5 0.9
C 0.3 1.5 1.1
S 1.6 2.0 0.3
N 1.4 1.0 -1.3
C 0.7 1.8 -2.3
C 1.0 -0.3 -1.1
P 2.1 -1.3 -0.1
H -2.4 -1.9 2.4
H -1.2 -2.1 1.1
H -0.7 -1.5 2.7
H -2.5 -0.1 0.8
H -2.1 0.6 2.3
H -0.4 1.9 -2.0
H 0.7 1.2 -3.2
H 1.1 2.7 -2.4
H 0.4 -0.7 -1.9
H -0.1 -0.1 -0.0
H 2.9 -1.8 -1.2
H 1.2 -2.4 -0.1

21
product, -3.3 kcal/mol relative to the reactant
C -1.8 -1.5 2.4
C -2.0 -0.1 1.8
C -0.9 0.3 0.9
C -0.0 1.3 1.1
S 1.0 2.4 1.3
N 1.8 1.0 -1.7
C 1.0 1.7 -2.6
C 1.6 -0.3 -1.6
P 2.6 -1.3 -0.5
H -2.7 -1.7 3.0
H -1.8 -2.2 1.6
H -0.9 -1.5 3.0
H -2.9 -0.0 1.2
H -2.1 0.7 2.6
H 0.5 2.5 -2.0
H 0.3 1.1 -3.2
H 1.6 2.3 -3.4
H 0.8 -0.7 -2.2
H -0.7 -0.3 -0.0
H 3.3 -2.0 -1.5
H 1.7 -2.3 -0.3

Bond lengths, start to saddle to product (Å; atoms in order): S5–N6 1.70, 1.85, 3.50; C8–H19 1.10, 1.51, 2.81; C3–H19 3.16, 1.24, 1.09